Calculated reactions, lowest barriers found (electronic energies, gas phase; relative to separate molecules; products apart, ions in contact; closed-shell steps only; from a machine-learned potential)

C=C1C=C2NC(C)=C12
* C=C(C#CC)C=C=N, barrier 25.4 ± 0.6 kcal/mol, ΔE -55.4 ± 0.6 kcal/mol
* C=C1C=C=C1C(C)=N, barrier 33.8 ± 0.7 kcal/mol, ΔE 4.1 ± 2.1 kcal/mol
* C=C1[C@@H]2[C@H]3N=C(C)[C@]132, barrier 63.1 ± 0.6 kcal/mol, ΔE -9.7 ± 0.6 kcal/mol

COCOC.[SiH4]
* COC.CO[SiH3], barrier 63.1 ± 0.5 kcal/mol, ΔE -28.7 ± 0.4 kcal/mol
* C.COCO[SiH3], barrier 68.9 ± 0.5 kcal/mol, ΔE -42.3 ± 0.4 kcal/mol
* COCO.C[SiH3], barrier 85.9 ± 0.4 kcal/mol, ΔE -19.9 ± 0.4 kcal/mol
* COCOC[SiH3].[H][H], barrier 86.1 ± 0.4 kcal/mol, ΔE 8.7 ± 0.4 kcal/mol

OCOCOCB(O)O
* C=[O+][CH2-].OCOB(O)O, barrier 48.9 ± 0.6 kcal/mol, ΔE 40.5 ± 0.6 kcal/mol
* C=O.OCOCB(O)O, barrier 54.4 ± 0.6 kcal/mol, ΔE 14.7 ± 0.6 kcal/mol
* COCOCO.O=BO, barrier 76.0 ± 0.6 kcal/mol, ΔE 23.9 ± 0.6 kcal/mol
* COCO.O=CB(O)O, barrier 76.5 ± 0.6 kcal/mol, ΔE 14.0 ± 0.6 kcal/mol
* COCB(O)O.O=CO, barrier 81.4 ± 0.7 kcal/mol, ΔE -7.2 ± 0.6 kcal/mol
* CB(O)O.O=COCO, barrier 88.3 ± 0.6 kcal/mol, ΔE -14.6 ± 0.6 kcal/mol

C=CC/C=C\Br.CC#CC(C)=O
* C=CC[C@@H]1OC(C)=C=C(C)[C@@H]1Br, barrier 40.6 ± 2.2 kcal/mol, ΔE -5.1 ± 0.8 kcal/mol

C=CCC(/C=C(/C)N)CC
* CC[C@@H]1CCC[C@H]1C(C)=N, barrier 44.1 ± 0.7 kcal/mol, ΔE -18.2 ± 0.7 kcal/mol
* C=CCC(C)(N)/C=C\CC, barrier 44.3 ± 0.7 kcal/mol, ΔE 8.2 ± 0.7 kcal/mol
* C=CCC(CC)CC(C)=N, barrier 70.4 ± 0.7 kcal/mol, ΔE -1.1 ± 0.7 kcal/mol
* C.C=CCC(C#CN)CC, barrier 124.9 ± 0.7 kcal/mol, ΔE 40.1 ± 0.7 kcal/mol

C=CO.COCOCS
* C=S.CC=O.COCO, barrier 36.8 ± 0.6 kcal/mol, ΔE 9.7 ± 0.6 kcal/mol
* COCOCSCCO, barrier 60.8 ± 2.1 kcal/mol, ΔE -17.5 ± 0.6 kcal/mol
* COCO[C@@H](S)[C@H](C)O, barrier 83.9 ± 0.7 kcal/mol, ΔE -24.6 ± 0.6 kcal/mol
* CCC(O)OCOCS, barrier 86.1 ± 0.6 kcal/mol, ΔE -29.8 ± 0.6 kcal/mol
* COC(O)CCOCS, barrier 88.9 ± 0.6 kcal/mol, ΔE -23.1 ± 0.6 kcal/mol

C#N.COCOCP(C)C
* COCOC/N=C\P(C)C, barrier 71.3 ± 2.1 kcal/mol, ΔE -2.7 ± 0.7 kcal/mol
* COCOC(C=N)P(C)C, barrier 91.2 ± 0.7 kcal/mol, ΔE -9.6 ± 0.7 kcal/mol
* COCOCP(C)CC=N, barrier 96.8 ± 0.7 kcal/mol, ΔE -5.7 ± 0.7 kcal/mol

CCSCC(S)(CC)CF
* CCSC/C(=C\F)CC.S, barrier 68.4 ± 0.8 kcal/mol, ΔE 17.9 ± 0.7 kcal/mol
* C/C=C(\CF)CSCC.S, barrier 68.4 ± 0.7 kcal/mol, ΔE 20.5 ± 0.7 kcal/mol
* CC.CCSCC(=S)CF, barrier 76.5 ± 0.7 kcal/mol, ΔE 21.1 ± 0.7 kcal/mol
* CCC(=S)CF.CCSC, barrier 86.3 ± 0.7 kcal/mol, ΔE 21.1 ± 0.7 kcal/mol
* CCSCC(=S)CC.CF, barrier 86.8 ± 0.7 kcal/mol, ΔE 22.7 ± 0.7 kcal/mol
* CCSC(S)(CC)CCF, barrier 99.6 ± 2.1 kcal/mol, ΔE 1.5 ± 0.7 kcal/mol

C1=CCC=C1.COCOCC1CO1
* COCOC[C@@H]1OC[C@@H]2C=C[C@H]1C2, barrier 73.8 ± 0.5 kcal/mol, ΔE -36.8 ± 0.6 kcal/mol
* C[C@@H]1C=C[C@H](OCOC[C@H]2CO2)C1, barrier 91.5 ± 0.6 kcal/mol, ΔE -20.3 ± 0.5 kcal/mol

CC1CPC(O)=C1F
* C[C@@H]1CP2[C@H](O)[C@@]12F, barrier 59.1 ± 2.1 kcal/mol, ΔE 17.1 ± 0.6 kcal/mol
* CC1CPC1=C=O.F, barrier 60.6 ± 0.6 kcal/mol, ΔE 18.5 ± 0.6 kcal/mol
* C.OC1=PCC=C1F, barrier 69.4 ± 0.6 kcal/mol, ΔE 11.0 ± 0.6 kcal/mol
* C[C@@H]1CPC(=O)[C@H]1F, barrier 71.5 ± 0.6 kcal/mol, ΔE -7.6 ± 0.6 kcal/mol
* CC(C)=C(F)C(O)=P, barrier 79.9 ± 0.6 kcal/mol, ΔE 14.6 ± 0.6 kcal/mol
* CC1CP=C([OH2+])[C-]1F, barrier 83.4 ± 0.6 kcal/mol, ΔE 78.4 ± 0.6 kcal/mol
* C/C=C(F)/C(O)=P\C, barrier 94.8 ± 0.6 kcal/mol, ΔE 13.4 ± 0.6 kcal/mol

CO[C@@H]1S[C@@H](F)[C@@H](C)C[C@@H]1N
* CO[C@H]1C=C[C@H](C)[C@H](F)S1.N, barrier 72.5 ± 0.8 kcal/mol, ΔE 19.1 ± 0.8 kcal/mol
* C[C@H]1C[C@H](N)C=[S+][C@H]1F.C[O-], barrier 85.6 ± 2.1 kcal/mol, ΔE 84.9 ± 2.1 kcal/mol
* C.C[C@H]1C[C@@](N)(C=O)S[C@H]1F, barrier 86.8 ± 0.8 kcal/mol, ΔE -1.3 ± 0.8 kcal/mol
* COC1C(N)CC(C)[S+]1[CH-]F, barrier 91.9 ± 2.1 kcal/mol, ΔE 63.5 ± 0.8 kcal/mol
* COCS[C@@H](F)[C@@H](C)CC=N, barrier 104.3 ± 0.8 kcal/mol, ΔE 21.4 ± 0.8 kcal/mol

COCOCOC(F)(F)F.CS
* CO.CSCOCOC(F)(F)F, barrier 60.3 ± 0.8 kcal/mol, ΔE -2.8 ± 0.8 kcal/mol
* COCO.CSCOC(F)(F)F, barrier 76.6 ± 0.8 kcal/mol, ΔE -3.4 ± 0.8 kcal/mol